Isomers, calculated energies in eV (gas phase, no zero-point energy; best shapes found; ±0.03 eV)

C[BH-](C)/[O+]=C/C[Si](C)(C)C < C[BH-](C)[OH+]/C=C/[Si](C)(C)C < C[BH-](C)[OH+][C@H]1[C@H](C)[Si]1(C)C
0.00, 0.64, 1.67

BCCCC(C)C ≈ BCC(C)CCC < BC(CC)C(C)C
0.00, 0.00, 0.06